Calculated reactions, lowest barriers found (gas phase, electronic energies; products apart)

From CC1(N=O)OC1=O
1. CC#[N+][O-].O=C=O; reaction energy -42.6 ± 0.5 kcal/mol   barrier 10.7 ± 0.5 kcal/mol  (retro-[2+1] cycloaddition)
2. CC(=O)N=O.[C-]#[O+]; reaction energy -14.8 ± 2.1 kcal/mol   barrier 23.3 ± 0.6 kcal/mol  (retro-[2+1] cycloaddition)